CC(=O)/C=C/B(O)O with 6 partners: lowest computed barriers found (gas phase, no zero-point energy; reactants and products apart; ±0.9 kcal/mol)

| partner | products | barrier (kcal/mol) | reaction energy (kcal/mol) |
|---|---|---|---|
| cyclopentadiene | CC(=O)[C@H]1[C@H](B(O)O)[C@H]2C=C[C@@H]1C2 | 12.2 | -23.9 |
| performic acid | CC(=O)[C@H]1O[C@@H]1B(O)O.O=CO | 20.1 | -48.6 |
| pyrrole | CC1=C[C@H](B(O)O)[C@H]2C=CN[C@H]2O1 | 29.4 | -3.4 |
| imidazole | C[C@]1(/C=C/B(O)O)O[C@H]2N=C[C@@H]1N2 | 33.6 | 16.0 |
| methanethiol | CSC(CC(C)=O)B(O)O | 41.8 | -19.6 |
| trimethylamine | C/C(O)=C/C(CN(C)C)B(O)O | 46.3 | -16.9 |